Addition, calculated barrier and reaction energy (electronic energies, gas phase; relative to separate molecules; closed-shell steps only; machine-learned potential)

barrier, reaction energy in kcal/mol
C=COC.C[Si](C)(Cl)CF>>COCCC(F)[Si](C)(C)Cl  91 ± 1  -22 ± 1
C#N.C[Si](C)(Cl)CC(=O)O>>C[Si](C)(Cl)/C=C(/O)OC=N  43 ± 1  20 ± 1
C/N=C(\S)NS.C=NC(=S)C=N>>C=NC(S)(CNC(=S)C=N)NS  33 ± 1  -28 ± 1
C#[N+][O-].CSC[Si](C)(C)Cl>>CSC[Si](C)(Cl)C/C=N\O  41 ± 1  -33 ± 1
C=CN(C)C.CC[Si](C)(C)Cl>>CC(CC[Si](C)(C)Cl)N(C)C  78 ± 1  -19 ± 1
C#[N+][O-].C[Si](C)(Cl)CCCl>>C[Si](Cl)(C/C=N\O)CCCl  45 ± 1  -34 ± 1
CC(C)(C)F.S=C=NC=S>>CC(C)(F)CC(=S)NC=S  78 ± 1  -21 ± 1
C=CC=C.C[Si](C)(Cl)CB(O)O>>C/C=C\CC[Si](C)(Cl)CB(O)O  58 ± 2  -16 ± 1
NC1=CC(N)O1.SC1C=CCC1>>N=C1O[C@@H](N)[C@@H]1[C@@H]1CCC[C@H]1S  33 ± 1  -40 ± 1
C=CCNCS.O=c1[nH]c(F)co1>>CC(CNCS)n1c(F)coc1=O  50 ± 1  -24 ± 1
C=CC=C.C[Si](C)(Cl)CCC(=O)O>>C=CC(C)O/C(O)=C/C[Si](C)(C)Cl  47 ± 1  12 ± 1
C=C(C)OBC.CC1NN=C1S>>C=C(C)O[BH-](C)N1[NH+]=C(C)C1S  45 ± 1  5 ± 1
C=CO.CC(=O)CC[Si](C)(C)Cl>>CC(=O)CC[Si@@](C)(Cl)C[C@@H](C)O  83 ± 1  -21 ± 1
C=COC.C[Si](C)(Cl)CC=O>>C=COCC(O)C[Si](C)(C)Cl  90 ± 2  -16 ± 1
N/C=C\Cl.O/N=C/CSS>>N[C@@H](CCl)[C@H](CSS)N=O  34 ± 1  -3 ± 1